Computed reactant, transition state and product (gas phase, no zero-point energy; ±0.4 kcal/mol)

C=C1C=CC(=[O+]C)C=C1 → C/[O+]=C1\C=C=C(C)C=C1 ([1,3] hydrogen shift)

Reactant (Å):
C 0.063 1.347 -0.554
C -0.616 0.184 -0.725
C -0.288 -0.929 0.104
C 0.720 -0.834 1.108
C 1.391 0.332 1.272
C 1.094 1.473 0.444
C 1.767 2.642 0.591
O -0.862 -2.087 0.013
C -1.901 -2.323 -0.967
H -0.164 2.205 -1.173
H -1.386 0.100 -1.476
H 0.917 -1.708 1.711
H 2.159 0.422 2.027
H 2.546 2.749 1.334
H 1.542 3.497 -0.031
H -2.167 -3.364 -0.840
H -1.508 -2.149 -1.966
H -2.751 -1.682 -0.757

Transition state (Å), 80.8 kcal/mol above it:
C -0.046 1.317 -0.122
C -0.499 0.166 -0.722
C -0.316 -0.883 0.200
C 0.460 -0.738 1.408
C 1.076 0.435 1.766
C 0.816 1.491 0.873
C 1.426 2.545 0.017
O -0.882 -2.068 0.077
C -1.593 -2.366 -1.133
H 0.636 2.432 -0.912
H -1.113 0.099 -1.603
H 0.570 -1.633 2.004
H 1.744 0.504 2.609
H 2.432 2.375 -0.356
H 1.151 3.568 0.258
H -1.901 -3.398 -1.036
H -0.936 -2.248 -1.993
H -2.467 -1.722 -1.221

Product (Å), at 54.9 kcal/mol:
C -0.202 1.161 -0.450
C -0.823 0.041 -0.807
C -0.392 -0.999 0.097
C 0.503 -0.690 1.167
C 1.013 0.566 1.328
C 0.780 1.598 0.326
C 1.715 2.748 0.123
O -0.994 -2.152 0.152
C -1.778 -2.595 -0.977
H 1.572 3.203 -0.851
H -1.778 -0.038 -1.305
H 0.776 -1.494 1.834
H 1.791 0.759 2.057
H 2.746 2.416 0.221
H 1.521 3.496 0.892
H -1.944 -3.651 -0.809
H -1.224 -2.431 -1.899
H -2.727 -2.064 -0.986

Changing bonds at start, saddle and product (Å; atoms numbered as listed): C1-H10 1.08, 1.53, 2.73; C7-H10 2.65, 1.22, 1.09